Isomers by computed energy, kcal/mol (gas phase, electronic energies; best shapes found; ±1.1 kcal/mol)

C=[N+]([O-])O[SiH2]c1ccc(C(F)(F)F)cc1 < O=[N+](C[SiH2][O-])c1ccc(C(F)(F)F)cc1 < O=[N+]([O-])C[SiH2]c1ccc(C(F)(F)F)cc1 < O=NOC[SiH2]c1ccc(C(F)(F)F)cc1 < [O-]/[N+](O)=C/[SiH2]c1ccc(C(F)(F)F)cc1
0.0, 6.5, 8.8, 14.5, 19.8